Lowest calculated barriers found (gas phase, electronic energies; products apart; closed-shell steps only; from a machine-learned potential)

Reactant: C#CC(C)(F)/N=C(C)/C=C/F
Product: CC1=C[C@H](F)C=C2N1[C@@]2(C)F
Barrier: 38.2 ± 0.8 kcal/mol
Reaction energy: -10.5 ± 0.8 kcal/mol

Reactant: C#CC(C)(F)/N=C(C)/C=C/F
Product: C=C(/C=C/F)N1C(=C)C1(C)F
Barrier: 52.0 ± 0.8 kcal/mol
Reaction energy: +5.4 ± 0.8 kcal/mol

Reactant: C#CC(C)(F)/N=C(C)/C=C/F
Product: C=C1N(C(C)=C=CF)C1(C)F
Barrier: 66.2 ± 0.8 kcal/mol
Reaction energy: +23.4 ± 0.8 kcal/mol

Reactant: C#CC(C)(F)/N=C(C)/C=C/F
Product: C.C#C/C(F)=N/C(=C)/C=C/F
Barrier: 77.4 ± 0.8 kcal/mol
Reaction energy: +19.1 ± 0.8 kcal/mol

Reactant: C/N=C1/CCCOO1
Product: CNC1=CCCOO1
Barrier: 66.6 ± 0.6 kcal/mol
Reaction energy: +7.7 ± 0.6 kcal/mol

Reactant: C/N=C\C(Br)/C(F)=N/C
Product: CN=C=C(Br)/C=N\C.F
Barrier: 53.9 ± 0.6 kcal/mol
Reaction energy: +25.5 ± 0.6 kcal/mol

Reactant: C/N=C\C(Br)/C(F)=N/C
Product: C=N/C(F)=C/C(Br)NC
Barrier: 66.8 ± 0.7 kcal/mol
Reaction energy: +0.5 ± 0.6 kcal/mol

Reactant: C#CC1CC12CC2
Product: C=C=CCC1=CC1
Barrier: 53.0 ± 0.3 kcal/mol
Reaction energy: +11.1 ± 0.3 kcal/mol

Reactant: C#CC1CC12CC2
Product: C#CCCC1=CC1
Barrier: 83.5 ± 2.0 kcal/mol
Reaction energy: +11.1 ± 0.3 kcal/mol

Reactant: C#CC1CC12CC2
Product: C=C1[C@H]2[C@@H]1C21CC1
Barrier: 88.1 ± 2.0 kcal/mol
Reaction energy: +12.3 ± 0.3 kcal/mol

Reactant: C#CC1CC12CC2
Product: C#CC1=C(CC)C1
Barrier: 89.1 ± 2.0 kcal/mol
Reaction energy: +5.5 ± 0.3 kcal/mol

Reactant: C#CC1CC12CC2
Product: C#CC(C)=C1CC1
Barrier: 103.2 ± 0.3 kcal/mol
Reaction energy: -7.0 ± 0.3 kcal/mol

Reactant: C#CC1CC12CC2
Product: C#CC1C/C1=C\C
Barrier: 106.1 ± 0.3 kcal/mol
Reaction energy: -3.9 ± 0.3 kcal/mol

Reactant: C=C1C2=CN(C)[C@H]2[C@H]1O
Product: C=C1C(/C=N/C)=CC1O
Barrier: 22.4 ± 0.6 kcal/mol
Reaction energy: -37.8 ± 0.6 kcal/mol

Reactant: C=C1C2=CN(C)[C@H]2[C@H]1O
Product: C=C(C=O)C1=CN(C)C1
Barrier: 32.5 ± 0.7 kcal/mol
Reaction energy: -42.0 ± 0.6 kcal/mol

Reactant: C=C1C2=CN(C)[C@H]2[C@H]1O
Product: C=C(C=O)C1=C[NH+](C)[CH-]1
Barrier: 37.6 ± 0.6 kcal/mol
Reaction energy: +4.3 ± 0.6 kcal/mol

Reactant: C=C1C2=CN(C)[C@H]2[C@H]1O
Product: C#CC(=C)C(O)/C=N/C
Barrier: 53.6 ± 2.1 kcal/mol
Reaction energy: -33.8 ± 0.7 kcal/mol

Reactant: CC[C@H](O)P[C@H](N)O
Product: CCC(O)PC=O.N
Barrier: 36.5 ± 0.6 kcal/mol
Reaction energy: +9.4 ± 0.6 kcal/mol

Reactant: CC[C@H](O)P[C@H](N)O
Product: CCC(O)PC=N.O
Barrier: 57.9 ± 0.6 kcal/mol
Reaction energy: +13.7 ± 0.6 kcal/mol

Reactant: CC[C@H](O)P[C@H](N)O
Product: CC.NC(O)PC=O
Barrier: 91.5 ± 0.6 kcal/mol
Reaction energy: +12.5 ± 0.6 kcal/mol